Computed reactions, easiest found (gas phase, electronic energies; products apart; closed-shell steps only; from a machine-learned potential)

CC#C[SiH2]OC

| product | barrier (kcal/mol) | reaction energy (kcal/mol) | kind |
|---|---|---|---|
| CC=C=[SiH]OC | 60.3 ± 0.4 | 27.7 ± 0.4 | [1,3] hydrogen shift |
| C=C=C=[SiH]OC.[H][H] | 73.8 ± 0.5 | 63.5 ± 0.4 | loss of hydrogen |
| C=O.CC=C=[SiH2] | 77.5 ± 0.4 | 73.0 ± 0.4 | loss of formaldehyde |
| CC1=C[SiH2]OC1 | 79.0 ± 2.0 | -23.5 ± 0.4 |  |
| CO[SiH2]C1=CC1 | 79.1 ± 0.4 | 27.2 ± 0.4 |  |
| C=O.CC#C[SiH3] | 79.2 ± 0.4 | 48.5 ± 0.4 | loss of formaldehyde |

CC(=O)CCO[SiH3]

| product | barrier (kcal/mol) | reaction energy (kcal/mol) | kind |
|---|---|---|---|
| CC1CCO[SiH2]O1 | 39.1 ± 0.5 | -37.8 ± 0.5 |  |
| C=CC(C)=O.O[SiH3] | 60.3 ± 0.5 | 13.7 ± 0.5 |  |
| C=C(O)CCO[SiH3] | 69.6 ± 0.5 | 10.9 ± 0.5 | [1,3] hydrogen shift |
| C/C(O)=C/CO[SiH3] | 69.7 ± 0.5 | 9.2 ± 0.5 | [1,3] hydrogen shift |
| O=C(C[SiH3])CCO | 70.1 ± 0.5 | 19.8 ± 0.5 |  |
| CC(=O)CC=O.[SiH4] | 77.9 ± 0.5 | 43.5 ± 0.5 |  |
| C=CO[SiH3].C[C]O | 90.9 ± 0.5 | 78.9 ± 0.5 |  |
| C=C=O.CCO[SiH3] | 93.6 ± 0.5 | 28.3 ± 0.5 | loss of ketene |

CC(=O)C[SiH2]OCF

| product | barrier (kcal/mol) | reaction energy (kcal/mol) | kind |
|---|---|---|---|
| C=C(C)O[SiH2]OCF | 25.4 ± 0.6 | -11.8 ± 0.6 | [1,3] shift of a group |
| C=O.CC(=O)C[SiH2]F | 36.1 ± 0.6 | 4.1 ± 0.6 | loss of formaldehyde |
| C/C(O)=C/[SiH2]OCF | 61.2 ± 0.6 | 7.4 ± 0.6 | [1,3] hydrogen shift |
| C=C(O)C[SiH2]OCF | 68.3 ± 0.6 | 13.3 ± 0.6 | [1,3] hydrogen shift |
| CC(=O)C[SiH3].O=CF | 73.7 ± 0.6 | 35.6 ± 0.6 |  |

OB(O)CO[SiH2]c1cccs1

| product | barrier (kcal/mol) | reaction energy (kcal/mol) | kind |
|---|---|---|---|
| OB1CO[SiH2][C@H]2SC=C[C@@H]2O1 | 71.9 ± 0.8 | 21.5 ± 0.8 |  |
| O[B-](O)=CO[SiH2]C1=[S+]CC=C1 | 83.8 ± 2.1 | 56.9 ± 2.1 | hydrogen shift |
| OB(O)CO[SiH]1C=CC=CS1 | 93.7 ± 0.8 | -6.8 ± 0.8 |  |
| OB(O)CO[SiH2]c1cc[c-][sH+]1 | 94.6 ± 0.8 | 80.8 ± 0.8 | [1,2] hydrogen shift |
| OB(O)CO[SiH2]C=C=CC=S | 100.6 ± 0.8 | 48.0 ± 0.8 |  |
| OB(O)C[SiH](O)c1cccs1 | 109.0 ± 2.2 | -27.5 ± 0.8 |  |
| OB(O)CO[SiH2]C#CCC=S | 110.4 ± 0.8 | 50.0 ± 0.8 |  |

N#CCO[SiH2]CF

| product | barrier (kcal/mol) | reaction energy (kcal/mol) | kind |
|---|---|---|---|
| C[SiH](F)OCC#N | 47.9 ± 0.5 | -68.0 ± 0.5 |  |
| FC[SiH]1N[C]CO1 | 70.2 ± 0.5 | 9.4 ± 0.5 |  |
| [NH+]#CC[SiH]([O-])CF | 70.3 ± 0.5 | 28.8 ± 0.5 |  |
| C=C=N.O=[SiH]CF | 71.2 ± 0.5 | 44.6 ± 0.5 |  |
| FC[SiH]1N=CCO1 | 75.7 ± 0.5 | -20.9 ± 0.5 |  |
| C=[SiH]OCC#N.F | 77.6 ± 0.5 | 25.8 ± 0.5 | loss of hydrogen fluoride |

CC(=O)C[SiH2]OCCc1ccccc1

| product | barrier (kcal/mol) | reaction energy (kcal/mol) | kind |
|---|---|---|---|
| C=C(O)C[SiH2]OCCc1ccccc1 | 68.0 ± 1.0 | 11.9 ± 1.0 | [1,3] hydrogen shift |

FC(F)[SiH2]OCC1CC1

| product | barrier (kcal/mol) | reaction energy (kcal/mol) | kind |
|---|---|---|---|
| C=C(C)CO[SiH2]C(F)F | 70.8 ± 2.1 | -8.0 ± 0.6 |  |
| C=CCCO[SiH2]C(F)F | 71.5 ± 2.1 | -5.6 ± 0.6 |  |
| C=C1CC1.O[SiH2]C(F)F | 75.5 ± 0.6 | 23.4 ± 0.6 |  |
| CC/C=C/O[SiH2]C(F)F | 78.2 ± 2.1 | -8.0 ± 0.6 |  |
| F.F/C=[SiH]/OCC1CC1 | 82.9 ± 0.6 | 39.8 ± 0.6 | loss of hydrogen fluoride |

FC(F)[SiH2]OCC1CO1

| product | barrier (kcal/mol) | reaction energy (kcal/mol) | kind |
|---|---|---|---|
| C[C@H]1CO[Si@@H](C(F)F)O1 | 51.9 ± 0.7 | -62.0 ± 0.6 |  |
| C[C@H]1CO[Si@H](C(F)F)O1 | 56.6 ± 0.7 | -61.9 ± 0.6 |  |
| FC(F)[SiH]1OCCCO1 | 61.9 ± 0.8 | -63.6 ± 0.6 |  |
| O=CCCO[SiH2]C(F)F | 63.5 ± 2.1 | -22.6 ± 0.6 |  |
| CC(=O)CO[SiH2]C(F)F | 64.4 ± 2.1 | -28.2 ± 0.6 |  |
| OC/C=C/O[SiH2]C(F)F | 66.7 ± 0.7 | -10.8 ± 0.6 |  |
| FC(F)C1CO[SiH2]OC1 | 67.8 ± 0.9 | -65.3 ± 0.6 |  |
| FC(F)CC1CO[SiH2]O1 | 69.0 ± 0.8 | -64.7 ± 0.6 |  |
| F.F/C=[SiH]/OCC1CO1 | 84.5 ± 0.6 | 42.5 ± 0.6 | loss of hydrogen fluoride |